Calculated relative energies of isomers, kJ/mol (electronic energies, gas phase; best shapes found; ±2 kJ/mol)

C/C=C1\CC=NC1(N)F < C/C=C(\CC=N)C(=N)F < C/C=C\C/C=N\C(=N)F
0, 38, 69

CO[C@H](C(C)C)[C@H]1CCNS1 < CO[C@H](C(C)C)[C@H](S)CC=N < C=NS[C@H](C)[C@H](OC)C(C)C
0, 16, 50

C=C/C=C1/CCCCC1C < C/C=C\[C@]12C[C@H]1CC[C@H]2C < C[C@H]1CCCC[C@@]12C=CC2 < C/C=C\[C@]12CCCC[C@H]1C2 < C=C=C/C(=C\C)CCCC
0, 44, 45, 50, 135

FC1=NCC1Br < C=N/C(F)=C/Br < FC1=NC1CBr < F[C@]1(Br)[C@H]2CN21 < F[C@H]1N2C[C@]12Br < FC1=CCN1Br
0, 2, 82, 113, 118, 125

CCC(C=P)C=S < CC/C=C1\SC1P < CC[C@H]1C(=S)[C@@H]1P
0, 13, 49

CNCc1occ(C)c1C < Cc1coc(N(C)C)c1C < C=NC1(C)OCC(C)=C1C < C=NCC1=C(C)C(C)CO1 < C/N=C\C1OCC(C)=C1C < CC1=C(C)C2(CN2C)OC1
0, 15, 26, 64, 69, 107

C=C1CC(S)(C=O)CO1 < C[C@]12C[C@](C=O)(CO1)S2 < C=C(CC(=S)C=O)OC < C=C(C)OCC(=S)C=O < C=C1CC(S)([C]O)CO1
0, 25, 64, 68, 201

CC12CCC[S+]1[BH-]2Cl < CC(Cl)B1CCCS1 < CC1(Cl)[BH-]2CCC[S+]21 < C=C(Cl)[BH-]1CCC[SH+]1
0, 5, 115, 163

N[C@H]1CCC[C@H]1N < C=C[C@H](N)[C@@H](C)N < C=CC([NH3+])[C-](C)N
0, 63, 350

OC1CCCC=N1 < CCC/C=N\C=O < N=CCCCC=O < [C-]#[N+]C(O)CCC
0, 32, 40, 84